Computed reactions, easiest found (electronic energies, gas phase; products apart; machine-learned potential, ±0.6 kcal/mol)

**CCN(O)C(N)=C=O**
* CC/N=C(\N)C(=O)O, barrier 29.2 kcal/mol   ΔE -77.9 kcal/mol  ([1,3] shift of a group)
* CCN=O.NC#CO, barrier 53.4 kcal/mol   ΔE 48.7 kcal/mol
* CCC(=O)/C(N)=N/O, barrier 59.2 kcal/mol   ΔE -44.0 kcal/mol  ([1,3] shift of a group)